Lowest calculated barriers found (gas phase, electronic energies; relative to the pair in contact; products in contact; from a machine-learned potential, ±0.7 kcal/mol)

**CC#[O+].O/C=C/C(F)(F)F**

| product | barrier (kcal/mol) | reaction energy (kcal/mol) | kind |
|---|---|---|---|
| CC(=O)F.[OH+]=CC=C(F)F | 13 | -16 | halogen transfer |